Calculated reactions (electronic energies, gas phase; relative to separate molecules; closed-shell steps only; machine-learned potential)

CC[C@H](C[C@H](N)CO)NO

| product | barrier (eV) | kind |
|---|---|---|
| CCC(=N)CC(N)CO.O | 2.66 ± 0.03 | loss of water |
| CCC(/C=C/CO)NO.N | 3.46 ± 0.03 | loss of ammonia |
| CCN[C@@H](O)C[C@H](N)CO | 3.49 ± 0.03 |  |
| CCC(C/C=C\O)NO.N | 3.61 ± 0.03 | loss of ammonia |
| CC(N)CO.CC/C=N\O | 4.44 ± 0.03 |  |

---

BC(N)C(=O)C1(C)CC1

| product | barrier (eV) | kind |
|---|---|---|
| [BH2-]=C[NH2+]C(=O)C1(C)CC1 | 1.53 ± 0.03 | [1,2] shift of a group |
| [BH3-]C1[NH2+]CC2(CC2)C1=O | 2.81 ± 0.03 |  |
| B[C@H]1N[C@]1(O)C1(C)CC1 | 2.85 ± 0.03 |  |

---

C[C@H]1C=C(C#N)[C@H](C)C1

| product | barrier (eV) | kind |
|---|---|---|
| C.CC1=CC(C#N)=CC1 | 3.39 ± 0.03 | loss of methane |
| C=CCC(C)C=C=C=N | 3.44 ± 0.03 |  |
| C/C=C(/C#N)[C@H]1C[C@H]1C | 3.74 ± 0.09 | [1,3] shift of a group |
| C[C@@H]1C[C@H]2C[C@H]2C1=C=N | 4.34 ± 0.03 |  |

---

C[SiH2]C=C=N.O=C1N2CC12Br

| product | barrier (eV) | kind |
|---|---|---|
| C[SiH2][C@H](C#N)[C@]1(Br)CN=C1O | 0.22 ± 0.03 |  |
| C[SiH2][C@H]1C(=N)OC2=NC[C@@]21Br | 0.24 ± 0.03 |  |

---

C/N=C1/SCC(O)B1N

| product | barrier (eV) | kind |
|---|---|---|
| C[N+]#C[B-]1(N)SCC1O | 1.43 ± 0.03 | [1,2] shift of a group |
| C/N=C/SCC1OB1N | 2.72 ± 0.03 |  |
| C/N=C1/SC=C[B-]1=[NH2+].O | 3.15 ± 0.03 | loss of water |
| CNC1=[S+]CC2O[B-]12N | 3.24 ± 0.03 |  |
| C/N=C(\B=N)SCCO | 3.65 ± 0.03 |  |

---

CS[C@H]1CCC[C@@H]1O[N+](=O)[O-]

| product | barrier (eV) | kind |
|---|---|---|
| CSC1CCCC1=O.O=NO | 1.95 ± 0.03 |  |

---

C/N=N\C(=O)Cl.NCC1(O)CS1

| product | barrier (eV) | kind |
|---|---|---|
| CN(/N=C(\[O-])Cl)[NH2+]CC1(O)CS1 | 0.56 ± 0.04 | addition |
| CN=N.NCC1(OC(=O)Cl)CS1 | 1.48 ± 0.04 |  |

---

ClC1=NNCO1.OC1=NC(O)C1

| product | barrier (eV) | kind |
|---|---|---|
| O=C1C[C@H](O)N1[C@]1(Cl)NNCO1 | 0.43 ± 0.04 | addition |

---

C=C(C)CNC#CO

| product | barrier (eV) | kind |
|---|---|---|
| C[C@]12CN[C][C@@]1(O)C2 | 0.99 ± 0.02 |  |
| C=C(C)C[NH+]=C=C[O-] | 2.31 ± 0.02 | [1,2] hydrogen shift |
| C=C(C)C/N=C\[C]O | 3.12 ± 0.02 | [1,2] hydrogen shift |

---

B1OCOCS1.CSNC1CC1

| product | barrier (eV) | kind |
|---|---|---|
| CSNC1CC[BH-]2OCOC[S+]21 | 1.53 ± 0.04 |  |
| CSNC(C)CB1OCOCS1 | 2.65 ± 0.04 |  |

---

[N-]=[N+]=NC1CCCC1

| product | barrier (eV) | kind |
|---|---|---|
| C1=NCCCC1.N#N | 1.67 ± 0.02 | loss of nitrogen |
| N#N.N=C1CCCC1 | 1.78 ± 0.09 | loss of nitrogen |
| C1=CCCC1.[N-]=[N+]=N | 1.78 ± 0.02 |  |
| N=NN=C1CCCC1 | 2.56 ± 0.02 | [1,4] hydrogen shift |
| C1=N\N=N/CCCC/1 | 3.31 ± 0.02 | [1,4] shift of a group |
| C=CCCCN=[N+]=[N-] | 4.17 ± 0.03 |  |

---

CCC1(OC)CCC1(C)C

| product | barrier (eV) | kind |
|---|---|---|
| C=C(C)C.C=C(CC)OC | 3.56 ± 0.09 | retro-[2+2] cycloaddition |